Calculated reactions, lowest barriers found (gas phase, no zero-point energy; products apart; closed-shell steps only)

From CC(=O)CCC(=C=O)S(C)=O
- CC(=O)CC=C=C=O.CSO: Ea = 1.91 ± 0.03 eV   energy change 1.47 ± 0.03 eV
- C=C(C)OC(=O)C(=C)S(C)=O: Ea = 2.09 ± 0.03 eV   energy change 0.05 ± 0.03 eV  ([3,3] sigmatropic shift)
- C=C1CCC(C=O)(S(C)=O)O1: Ea = 3.05 ± 0.03 eV   energy change 0.22 ± 0.03 eV
- CS(=O)C1=CCC(C)(O)C1=O: Ea = 3.09 ± 0.03 eV   energy change -0.55 ± 0.03 eV

* * *

From COCCC(F)=C=O
- COC(=O)C1(F)CC1: Ea = 1.95 ± 0.09 eV   energy change -1.35 ± 0.02 eV
- CO[C@@H]1C[C@@]1(F)C=O: Ea = 1.99 ± 0.03 eV   energy change -0.23 ± 0.02 eV
- O=CC1(F)CCOC1: Ea = 2.15 ± 0.02 eV   energy change -1.41 ± 0.02 eV
- C=CC(F)=C=O.CO: Ea = 2.77 ± 0.02 eV   energy change 0.60 ± 0.02 eV  (loss of methanol)
- C=COC.OC#CF: Ea = 3.30 ± 0.03 eV   energy change 2.56 ± 0.02 eV

* * *

From C=C(C)CC(=C=O)C(F)F
- C[C@@]12CC(=O)[C@]1(C(F)F)C2: Ea = 1.05 ± 0.03 eV   energy change 0.05 ± 0.03 eV
- C[C@]12C[C@](C(F)F)(C1)C2=O: Ea = 2.13 ± 0.03 eV   energy change 0.62 ± 0.03 eV
- C=C1CC(=O)C(C(F)F)C1: Ea = 2.55 ± 0.03 eV   energy change -0.96 ± 0.03 eV
- C#CC.C=C(C=O)C(F)F: Ea = 3.43 ± 0.03 eV   energy change 1.56 ± 0.03 eV

* * *

From Cc1ccc(C(=C=O)CS(C)=O)cc1
- [CH2-][S+]1CC(c2ccc(C)cc2)C(=O)O1: Ea = 1.80 ± 0.04 eV   energy change -0.12 ± 0.04 eV
- Cc1ccc(/C([C-]=O)=C/[S+](C)O)cc1: Ea = 2.07 ± 0.04 eV   energy change 1.07 ± 0.04 eV  ([1,3] hydrogen shift)
- Cc1ccc(C2[CH-][S+](C)OC2=O)cc1: Ea = 3.18 ± 0.04 eV   energy change 0.52 ± 0.04 eV

* * *

From O=C=CCCO
- OC1=CCCO1: Ea = 1.92 ± 0.01 eV   energy change -0.31 ± 0.01 eV
- O=C1CCCO1: Ea = 2.14 ± 0.01 eV   energy change -1.39 ± 0.01 eV
- O=C(O)C1CC1: Ea = 2.39 ± 0.09 eV   energy change -0.96 ± 0.01 eV
- O=C[C@@H]1C[C@@H]1O: Ea = 2.40 ± 0.01 eV   energy change 0.15 ± 0.01 eV
- C=CC=O.C=O: Ea = 2.60 ± 0.01 eV   energy change 0.82 ± 0.01 eV  (loss of formaldehyde)
- C=CC=C=O.O: Ea = 3.09 ± 0.01 eV   energy change 0.40 ± 0.01 eV  (loss of water)
- C=O.CC=C=O: Ea = 4.09 ± 0.01 eV   energy change 0.85 ± 0.01 eV  (loss of formaldehyde)

* * *

From CC(=O)NCC(Cl)=C=O
- C=C(Cl)C(=O)OC(C)=N: Ea = 1.28 ± 0.03 eV   energy change -0.13 ± 0.03 eV  ([3,3] sigmatropic shift)
- C/C(O)=N\CC(Cl)=C=O: Ea = 2.07 ± 0.03 eV   energy change 0.64 ± 0.03 eV  ([1,3] hydrogen shift)
- CC1=NCC(Cl)C(=O)O1: Ea = 2.32 ± 0.03 eV   energy change -0.79 ± 0.03 eV
- C=C1NCC(Cl)C(=O)O1: Ea = 2.70 ± 0.03 eV   energy change -0.11 ± 0.03 eV
- CC(=N)OCC(Cl)=C=O: Ea = 2.91 ± 0.03 eV   energy change 0.65 ± 0.03 eV  ([1,3] shift of a group)
- CC(=O)N1CC(Cl)C1=O: Ea = 2.92 ± 0.03 eV   energy change -0.70 ± 0.03 eV
- C=C(O)NCC(Cl)=C=O: Ea = 2.98 ± 0.03 eV   energy change 1.13 ± 0.03 eV  ([1,3] hydrogen shift)

* * *

From O=C=C(CCF)C1CCC1
- O=C[C@]1(CCF)[C@@H]2CC[C@@H]21: Ea = 2.71 ± 0.09 eV   energy change 0.29 ± 0.03 eV
- C1=CCC1.OC#CCCF: Ea = 3.18 ± 0.03 eV   energy change 2.53 ± 0.03 eV
- C=CF.OC#CC1CCC1: Ea = 3.30 ± 0.03 eV   energy change 2.34 ± 0.03 eV

* * *

From Nc1ccc(CC=C=O)cc1
- N=C1C=CC(CC=C=O)=CC1: Ea = 3.54 ± 0.03 eV   energy change 1.14 ± 0.03 eV  ([1,3] hydrogen shift)